[3,3] sigmatropic shift, calculated (gas phase, electronic energies; closed-shell steps only; ±3 kJ/mol)

reaction energy in kJ/mol
CC(C)(/C=C/Br)C(=S)C(=O)O → CC(C)=CC(Br)OC(O)=C=S: 173
C=C(CC(Br)=C=S)OC → C=C(CSC#CBr)OC: 81
C#C/C(SN=C=S)=C(\N)C=N → C#CC(=S)C(N)(C=N)SC#N: 48
C#CC(C)(OC)ON=C → COC(C)=C=CCN=O: 20
CC/C=C(\F)SC=C=C=O → C#CC(=O)C(CC)C(F)=S: -17
C=NCC(C)N=C → C=NCC/N=C/C: -12